Computed reactions and their energies (gas phase, electronic energies; products apart; closed-shell steps only; ±1.5 kJ/mol)

COC1CC[O:1][C:2]1(C)[CH3:3]>>COC(CC[OH:1])[C:2](C)=[CH2:3]
broken O1-C2, C3-H4; formed O1-H4
reaction energy 46 kJ/mol

CC1(C)OC[CH2:3][CH:2]1[O:1]C>>CC1(C)OC[CH:3]=[CH:2]1.C[OH:1]
broken O1-C2, C3-H4; formed O1-H4
reaction energy 70 kJ/mol

COC1C(C)(C)[O:3][CH2:2][CH2:1]1>>COC(C(C)(C)[OH:3])[CH:1]=[CH2:2]
broken C1-H4, C2-O3; formed O3-H4
reaction energy 35 kJ/mol

COC1C[CH2:1][O:2][C:3]1(C)C>>COC(C[CH:1]=[O:2])[CH:3](C)C
broken C1-H4, O2-C3; formed C3-H4
reaction energy 10 kJ/mol

C[O:1][CH:2]1CCO[C:3]1(C)[CH3:4]>>C[O:1][C@@:3]1(C)OCC[C@@H:2]1[CH3:4]
broken O1-C2, C3-C4; formed O1-C3, C2-C4
reaction energy -30 kJ/mol

CC1([CH3:3])OCCC1[O:2][CH3:1]>>C[C@]1([CH2:3][CH3:1])OCC[C@H]1[OH:2]
broken C1-O2, C3-H4; formed C1-C3, O2-H4
reaction energy -43 kJ/mol